Easiest reactions found, calculated (electronic energies, gas phase; relative to the pair in contact; products in contact; closed-shell steps only; machine-learned potential)

From C#CCCCl.O=N[O-]

| product | barrier (kJ/mol) | reaction energy (kJ/mol) |
|---|---|---|
| C#CCCON=O.[Cl-] | 74 ± 3 | -30 ± 3 |
| C#CC=C.O=NO.[Cl-] | 93 ± 2 | -32 ± 2 |
| [CH-]=C(CCCl)ON=O | 118 ± 2 | 116 ± 2 |
| O=NO/C=[C-]/CCCl | 174 ± 3 | 146 ± 2 |
| O=NOCCCl.[C-]#C | 270 ± 3 | 201 ± 2 |

* * *

From C=C[O-].Cc1ccc(CCl)cc1

| product | barrier (kJ/mol) | reaction energy (kJ/mol) |
|---|---|---|
| C=COCc1ccc(C)cc1.[Cl-] | 51 ± 4 | -96 ± 4 |
| C=CO.[CH2-]c1ccc(CCl)cc1 | 75 ± 4 | 64 ± 4 |
| C=C1C=CC(C)=CC1CC=O.[Cl-] | 94 ± 4 | -54 ± 4 |
| C[C-]1C=CC(CCl)(CC=O)C=C1 | 123 ± 4 | 95 ± 4 |

* * *

From CC#[O+].[SiH3]CCl

| product | barrier (kJ/mol) | reaction energy (kJ/mol) |
|---|---|---|
| C/C(CCl)=[O+]/[SiH3] | 165 ± 2 | -132 ± 2 |
| C[SiH2]/[O+]=C(/C)Cl | 172 ± 2 | -207 ± 2 |

* * *

From C=[OH+].N#CCCl

| product | barrier (kJ/mol) | reaction energy (kJ/mol) |
|---|---|---|
| OC[N+]#CCCl | 58 ± 2 | -5 ± 2 |

* * *

From COC(=O)CCl.O=[N+]=O

| product | barrier (kJ/mol) | reaction energy (kJ/mol) |
|---|---|---|
| COC(=O)O[N+](=O)CCl | 243 ± 3 | -22 ± 3 |
| CO/C(=C/Cl)O[N+](=O)O | 259 ± 3 | 203 ± 3 |
| C/[O+]=C(\O)C(Cl)[N+](=O)[O-] | 323 ± 3 | -68 ± 3 |

* * *

From C=[NH2+].Nc1ccc(CCl)cc1

| product | barrier (kJ/mol) | reaction energy (kJ/mol) |
|---|---|---|
| NC[NH2+]c1ccc(CCl)cc1 | 49 ± 3 | -31 ± 3 |
| C=N.[NH2+]=C1C=CC(CCl)C=C1 | 95 ± 3 | 69 ± 3 |
| CN.[NH2+]=C1C=CC(=CCl)C=C1 | 104 ± 4 | 64 ± 3 |

* * *

From CO[N+](=O)O.O

| product | barrier (kJ/mol) | reaction energy (kJ/mol) |
|---|---|---|
| CO[N+](=O)[O-].[OH3+] | 44 ± 2 | 34 ± 2 |

* * *

From CC(=O)[O-].ClCc1cccs1

| product | barrier (kJ/mol) | reaction energy (kJ/mol) |
|---|---|---|
| CC(=O)OCc1cccs1.[Cl-] | 59 ± 3 | -42 ± 3 |
| C=C1SC=CC1OC(C)=O.[Cl-] | 122 ± 3 | 47 ± 3 |

* * *

From C=[O+]C.ClCC1CCC1

| product | barrier (kJ/mol) | reaction energy (kJ/mol) |
|---|---|---|
| COCCl.[CH+]1CCCC1 | 92 ± 3 | 9 ± 3 |

* * *

From C=C(C)CCl.[BH4-]

| product | barrier (kJ/mol) | reaction energy (kJ/mol) |
|---|---|---|
| B.C=C(C)C.[Cl-] | 69 ± 2 | -54 ± 2 |
| CC1(CCl)[BH2-]C1.[H][H] | 281 ± 2 | -4 ± 2 |

* * *

From C#CCCCl.O=P([O-])(O)O

| product | barrier (kJ/mol) | reaction energy (kJ/mol) |
|---|---|---|
| C#CCCOP(=O)(O)O.[Cl-] | 104 ± 3 | -51 ± 3 |
| C#C.O=P([O-])(O)OCCCl | 304 ± 3 | 61 ± 3 |

* * *

From COCCl.C[C+](C)C

| product | barrier (kJ/mol) | reaction energy (kJ/mol) |
|---|---|---|
| CC(C)C[O+](C)CCl | 70 ± 2 | -24 ± 2 |
| C=[O+]C.CC(C)CCl | 85 ± 2 | 0 ± 2 |
| C.C[C+](C)COCCl | 143 ± 2 | 34 ± 2 |